Calculated reactions, lowest barriers found (gas phase, no zero-point energy; products apart, ions in contact; ±0.6 kcal/mol)

{"reactant": "C=CCC(C)NC=O", "reactions_kcal_mol": [{"product": "C=CCC(C)/N=C/O", "reaction_energy": 11.0, "barrier": 47.2, "type": "[1,3] hydrogen shift"}, {"product": "C[C@@H]1C[C@H](C)N=CO1", "reaction_energy": -2.7, "barrier": 56.2}, {"product": "C/C=N\\C=O.C=CC", "reaction_energy": 30.8, "barrier": 59.5, "type": "loss of propene"}, {"product": "C=CC.C=CNC=O", "reaction_energy": 22.8, "barrier": 60.6, "type": "loss of propene"}, {"product": "CC1CCCOC=N1", "reaction_energy": 8.1, "barrier": 64.1}, {"product": "C=CCC=C.N=CO", "reaction_energy": 33.1, "barrier": 64.7}, {"product": "CC1C=CCOCN1", "reaction_energy": 18.6, "barrier": 75.5}, {"product": "CC1CCCN1C=O", "reaction_energy": -13.5, "barrier": 85.8}, {"product": "C/C=N/C=O.C=CC", "reaction_energy": 29.4, "barrier": 97.0, "type": "loss of propene"}, {"product": "C.C=CC/C=N\\C=O", "reaction_energy": 29.3, "barrier": 100.4, "type": "loss of methane"}]}
{"reactant": "COCC[C+](C)CCO", "reactions_kcal_mol": [{"product": "C=C(CCO)CC[OH+]C", "reaction_energy": -1.2, "barrier": 8.8, "type": "[1,5] hydrogen shift"}, {"product": "COCCC(C)CC=[OH+]", "reaction_energy": -0.8, "barrier": 16.4, "type": "[1,3] hydrogen shift"}, {"product": "C[OH+]CC/C(C)=C\\CO", "reaction_energy": -16.8, "barrier": 29.5, "type": "[1,5] hydrogen shift"}, {"product": "C=C(C)CC[OH+]C.C=O", "reaction_energy": 15.9, "barrier": 65.4, "type": "loss of formaldehyde"}]}